[1,2] shift of a group, calculated (gas phase, electronic energies; closed-shell steps only)

barrier, reaction energy in kcal/mol
CCC(C)(Cl)P(C)C | CCC(C)=P(C)(C)Cl | 37.1 ± 0.6 | +8.6 ± 0.6
CCON1SCCCC1F | CCOS1=NC(F)CCC1 | 44.6 ± 2.1 | -8.4 ± 0.7
O=[N+]([O-])/C=N/O | O=NO/C=N/O | 56.7 ± 0.4 | -4.8 ± 0.4
CC1=CNC=C(C)C1F | CC1=CC(C)(F)C=[NH+][CH-]1 | 28.8 ± 0.6 | +18.2 ± 0.6
O/N=C/B(O)O | [CH]N(O)B(O)O | 41.9 ± 0.4 | +24.0 ± 0.4
CNOC(N)(SN)C(=O)S | CNOC([O-])(S)C(=[NH2+])SN | 29.6 ± 0.7 | +22.1 ± 0.7
Cn1[c-][n+](C)cc1-c1ccc([N+](=O)[O-])cc1 | Cn1[c-][n+](C)cc1-c1ccc(ON=O)cc1 | 65.0 ± 1.1 | +1.8 ± 1.1